Isomers by computed energy, kcal/mol (gas phase, no zero-point energy; best shapes found; ±0.6 kcal/mol)

isomer,energy
N#C/C(=C\C(=O)Cl)PCl,0.0
N#C/C(PCl)=C(/Cl)C=O,9.2
N#C[C@@]1(PCl)[C@@H]2O[C@@]21Cl,70.5